Lowest calculated barriers found (gas phase, no zero-point energy; products apart; ±0.6 kcal/mol)

**[BH3-]/[O+]=C/c1ccc(C#N)cc1**

| product | barrier (kcal/mol) | reaction energy (kcal/mol) |
|---|---|---|
| BOCc1ccc(C#N)cc1 | 14.9 | -36.5 |

**CC1=C(O)C(=S)N1**

| product | barrier (kcal/mol) | reaction energy (kcal/mol) |
|---|---|---|
| CC(=N)C(O)=C=S | 20.5 | -8.7 |
| C=C1NC(S)=C1O | 63.0 | 13.9 |
| CC1=C(O)C(S)=N1 | 63.7 | 29.5 |

**O/C=C/COCCS**

| product | barrier (kcal/mol) | reaction energy (kcal/mol) |
|---|---|---|
| C=CCO.O=CCS | 47.5 | 9.1 |
| OC1CCOCCS1 | 52.0 | -15.9 |
| O=CCCOCCS | 62.6 | -7.7 |
| C=S.COC/C=C/O | 82.3 | 28.7 |
| C#CCOCCS.O | 86.5 | 28.4 |

**CC(C)[C@]1(N)NC=C[C@@H]1O**

| product | barrier (kcal/mol) | reaction energy (kcal/mol) |
|---|---|---|
| CC(C)[C@@]1(N)[C@@H](O)[C@H]1C=N | 46.4 | 18.4 |
| CC(C)C(=N)C(O)/C=C\N | 58.1 | 6.9 |
| CC(C)C1(N)C=CC=N1.O | 61.5 | 6.0 |
| CC(C)C(N)N/C=C\C=O | 87.7 | 4.8 |
| CC(C)[C@@]12N[C@@H](C[C@@H]1O)N2 | 90.0 | 16.6 |
| CCC.NC1=NC=CC1O | 94.5 | 12.0 |